Calculated relative energies of isomers, kcal/mol (electronic energies, gas phase; best shapes found; ±0.6 kcal/mol)

| isomer | energy |
|---|---|
| OC1CNC=C1NCCl | 0 |
| OC1CNC/C1=N/CCl | 3 |
| CNC/C(C=O)=N/CCl | 16 |
| O[C@@H]1CN2C[C@@]12NCCl | 29 |

---

| isomer | energy |
|---|---|
| CC(C)=C1COS(=O)(=O)O1 | 0 |
| CC#CCOS(=O)(=O)OC | 31 |
| C=C=C(C)OS(=O)(=O)OC | 34 |